Computed activation energies (electronic energies, gas phase; relative to separate molecules; ±0.03 eV)

CCC1(S)C=C1C(=O)S

| product | barrier (eV) | kind |
|---|---|---|
| CCC(=S)C=C=C(O)S | 1.15 |  |
| CCC(=S)/C=C/C(=O)S | 1.30 |  |
| CCC1(S)C=C1C(O)=S | 1.37 | [1,3] hydrogen shift |
| C/C=C(/S)C=C=C(O)S | 1.52 |  |
| C=C(C(=O)S)C(=S)CC | 1.54 |  |
| O/C(S)=C1\[C@@H]2CC[C@]12S | 3.13 |  |

* * *

C=C(Cl)N(C)P.ClC1=CCCS1

| product | barrier (eV) | kind |
|---|---|---|
| CN(P)C1(Cl)CC2CC[S+]1[C-]2Cl | 1.09 | cycloaddition |
| CN(P)[C@@](C)(Cl)[C@]1(Cl)C=CCS1 | 1.64 | addition |